Calculated reactions and barriers (electronic energies, gas phase; relative to separate molecules; products apart, ions in contact)

reactant: N#CC(Br)[NH2:1].S=[C:2]1N2CN2[O:3]1
product: N#CC(Br)[NH:1][C:2](=S)N1CN1[OH:3]
bonds: broken N1–H4, C2–O3; formed N1–C2, H4–O3
barrier: 1.22 ± 0.03 eV
reaction energy: -1.29 ± 0.03 eV


reactant: CC(O)[C:4]1=C([S:3][NH:2][CH3:1])C1
product: C[C@@H](O)[C@H:4]1CC1=[S:3].[CH2:1]=[NH:2]
bonds: broken C1–H5, N2–S3; formed C4–H5
barrier: 1.52 ± 0.03 eV
reaction energy: -0.04 ± 0.03 eV

reactant: CNSC1=C([CH:1]([CH3:2])[OH:3])C1
product: CNSC1=C([CH:1]=[CH2:2])C1.[OH2:3]
bonds: broken C1–O3, C2–H4; formed O3–H4
barrier: 2.97 ± 0.03 eV
reaction energy: 0.41 ± 0.03 eV

reactant: CNSC1=[C:1]([CH:2](C)[OH:3])C1
product: CNSC1=[CH:1]C1.C[CH:2]=[O:3]
bonds: broken C1–C2, O3–H4; formed C1–H4
barrier: 3.06 ± 0.09 eV
reaction energy: 0.72 ± 0.03 eV

reactant: CNS[C:1]1=[C:2](C(C)[OH:3])C1
product: CNS[C@@H:1]1C[C@:2]12[C@@H](C)[O:3]2
bonds: broken O3–H4; formed C1–H4, C2–O3
barrier: 3.27 ± 0.03 eV
reaction energy: -0.12 ± 0.03 eV


reactant: FCNC1C[NH:1]1.O=[C:2](Cl)CO
product: [O-][C:2](Cl)(CO)[NH+:1]1CC1NCF
bonds: formed N1–C2
barrier: 0.04 ± 0.03 eV
reaction energy: 0.00 ± 0.03 eV


reactant: CN[N:2]=C=[C:3]=S.SSSC(Cl)[OH:1]
product: CN[NH+:2]=C=[C:3]([S-])[O:1]C(Cl)SSS
bonds: broken O1–H4; formed O1–C3, H4–N2
barrier: 1.15 ± 0.04 eV
reaction energy: -0.26 ± 0.04 eV


reactant: OCC/C=C/[C:1]#[N+][CH2:2][O:3][CH3:4]
product: OCC/C=C/[CH:1]=[N+]=[CH2:2].[O:3]=[CH2:4]
bonds: broken C2–O3, C4–H5; formed C1–H5
barrier: 1.40 ± 0.03 eV
reaction energy: 0.54 ± 0.03 eV

reactant: COC[N+]#C/C=C/[CH2:1][CH2:2][OH:3]
product: COC[N+]#C/C=C/[CH:1]=[CH2:2].[OH2:3]
bonds: broken C1–H4, C2–O3; formed O3–H4
barrier: 2.15 ± 0.03 eV
reaction energy: 0.18 ± 0.03 eV

reactant: COC[N+]#C/[CH:2]=[CH:1]/CC[OH:3]
product: COC[N+]#C[CH2:2][CH:1]1CC[O:3]1
bonds: broken O3–H4; formed C1–O3, C2–H4
barrier: 2.35 ± 0.03 eV
reaction energy: 0.55 ± 0.03 eV

reactant: CO[CH2:2][N+]#C/C=[CH:1]/CCO
product: C/[O+]=[CH:2]\N=C=C[CH2:1]CCO
bonds: broken C2–H3; formed C1–H3
barrier: 2.89 ± 0.03 eV
reaction energy: 0.34 ± 0.03 eV


reactant: CC#CC(=C=N)[CH:1]1C(C)=C[O:2]1
product: CC#CC(=C=N)/[CH:1]=C(\C)C=[O:2]
bonds: broken C1–O2
barrier: 0.81 ± 0.03 eV
reaction energy: -1.28 ± 0.03 eV

reactant: CC#CC(=[C:1]=N)[CH:2]1[O:3]C=[C:4]1C
product: CC#CC1=[CH:2][C:4](C)(C=[O:3])[C:1]1=N
bonds: broken C2–O3; formed C1–C4
barrier: 1.14 ± 0.03 eV
reaction energy: -1.26 ± 0.03 eV

reactant: CC#CC(=C=N)[CH:1]1C(C)=C[O:2]1
product: CC#CC(=C=N)/[CH:1]=C(/C)C=[O:2]
bonds: broken C1–O2
barrier: 1.19 ± 0.03 eV
reaction energy: -1.14 ± 0.03 eV

reactant: CC1=COC1C(=C=[NH:2])C#[C:1]C
product: CC1=COC1C(=C=[CH:1]C)C#[N:2]
bonds: broken N2–H3; formed C1–H3
barrier: 2.56 ± 0.03 eV
reaction energy: -0.98 ± 0.03 eV

reactant: C[C:1]#CC(C1O[CH:3]=[C:4]1C)=[C:2]=N
product: C[C:1]1=C=C2[C@H]3O[C@@H:3]1[C@@:4]3(C)[C:2]2=N
bonds: formed C1–C3, C2–C4
barrier: 2.58 ± 0.03 eV
reaction energy: 1.13 ± 0.03 eV